Easiest reactions found, calculated (gas phase, electronic energies; relative to the pair in contact; products in contact; machine-learned potential, ±0.5 kcal/mol)

O=[N+]([O-])c1ccc(CS)cc1.[Br-]
1. O=N[O-].SCc1ccc(Br)cc1; Ea = 51.6 kcal/mol, reaction energy 27.2 kcal/mol  (substitution at carbon)

* * *

C=CCCN=[N+]=[N-].[OH-]
1. C=CC/C=N\N=[N-].O; Ea = 8.3 kcal/mol, reaction energy 7.1 kcal/mol  (hydrogen transfer between molecules)
2. C=CCCO.[N-]=[N+]=[N-]; Ea = 15.8 kcal/mol, reaction energy -36.4 kcal/mol  (substitution at carbon)

* * *

CC(=O)CCS.[Cl-]
1. CC(=O)CCCl.[SH-]; Ea = 34.7 kcal/mol, reaction energy 21.4 kcal/mol  (substitution at carbon)
2. C.O=C(Cl)CC[S-]; Ea = 70.1 kcal/mol, reaction energy 27.0 kcal/mol
3. C=C.CC(=O)Cl.[SH-]; Ea = 70.4 kcal/mol, reaction energy 43.2 kcal/mol  (loss of ethylene)
4. C=C(C)[O-].SCCl; Ea = 85.8 kcal/mol, reaction energy 51.6 kcal/mol  (substitution at carbon)